Calculated reaction energies (gas phase, no zero-point energy; reactants and products apart; closed-shell steps only; ±0.6 kcal/mol)

CN1C=CN1.OCC(Br)P12=NC1O2
- CN1C=CN1.O=CNP1OCC1Br: ΔE -15 kcal/mol

* * *

C=C1CSC(CCl)C1=C
- ClCC1SCC2=C1CC2: ΔE 13 kcal/mol  (ring closure (ring of 4))
- C=C1CSC(=C)C1=C.Cl: ΔE 14 kcal/mol  (loss of hydrogen chloride)
- C=C1CS[C@@H]2[C@@H](Cl)[C@]12C: ΔE 7 kcal/mol

* * *

CO[C@@H](C)C(O)(O)[C@H](C)O
- CO[C@@H](C)C(=O)[C@H](C)O.O: ΔE 9 kcal/mol  (loss of water)
- C[OH+][C@@H](C)C(O)(O)[C@H](C)[O-]: ΔE 74 kcal/mol

* * *

CSC/C(F)=C(\F)Cl
- C=C(F)C(F)Cl.C=S: ΔE 22 kcal/mol
- CSC=C=C(F)Cl.F: ΔE 22 kcal/mol  (loss of hydrogen fluoride)

* * *

C[C@@H]1C[C@@]1(C)[C@H](O)Br
- Br.C[C@@H]1C[C@@]1(C)C=O: ΔE 10 kcal/mol  (loss of hydrogen bromide)
- C=C(C(C)C)C(O)Br: ΔE -3 kcal/mol
- C/C(=C\Br)C(C)CO: ΔE -2 kcal/mol

* * *

C=CC1=NSC1=C
- C=C1SN2CC=C12: ΔE 38 kcal/mol  (ring closure (ring of 4))
- C=C1SCC1C#N: ΔE -25 kcal/mol

* * *

OC(CF)CF
- C=C(O)CF.F: ΔE 9 kcal/mol  (loss of hydrogen fluoride)
- F.FCC1CO1: ΔE 26 kcal/mol  (loss of hydrogen fluoride)
- CC(=O)CF.F: ΔE -2 kcal/mol  (loss of hydrogen fluoride)
- F.O=CCCF: ΔE 3 kcal/mol  (loss of hydrogen fluoride)
- OCC(F)CF: ΔE 1 kcal/mol
- F/C=C/CF.O: ΔE 15 kcal/mol  (loss of water)
- CC(O)(F)CF: ΔE -13 kcal/mol
- F/C=C\CF.O: ΔE 15 kcal/mol  (loss of water)

* * *

C[C@@H]1CC[C@]1(C)C(C)(F)F
- C=C(F)[C@@]1(C)CC[C@H]1C.F: ΔE 23 kcal/mol  (loss of hydrogen fluoride)
- C=C(CCCC)C(C)(F)F: ΔE 0 kcal/mol
- C=C(C)C(C)(C)C(C)(F)F: ΔE -3 kcal/mol
- C/C(F)=C(/C)CCC(C)F: ΔE 3 kcal/mol